Lowest calculated barriers found (gas phase, electronic energies; ±0.5 kcal/mol)

reactant: CC1=C(C)N2OC12
product: CC1=N[C@@H]2O[C@]12C
barrier: 4 kcal/mol
reaction energy: -26 kcal/mol